Computed barriers for different R in [R]C=CC(C)=O with hydrogen chloride (addition) (electronic energies, gas phase; relative to separate molecules; lowest routes found)

R = hydroxymethyl: CC(=O)/C=C/CO.Cl → CC(=O)CC(Cl)CO

| R | barrier (kcal/mol) | reaction energy (kcal/mol) |
|---|---|---|
| phenoxy | 24.3 ± 0.9 | -16.8 ± 0.9 |
| 2-hydroxyethyl | 34.9 ± 0.6 | -18.0 ± 0.6 |
| vinyl | 38.4 ± 0.6 | -12.2 ± 0.6 |
| H | 42.0 ± 0.4 | -18.0 ± 0.4 |
| amino | 17.3 ± 0.5 | -14.4 ± 0.5 |
| hydroxymethyl | 33.4 ± 0.6 | -20.4 ± 0.6 |